Calculated reaction energies (gas phase, no zero-point energy; relative to the pair in contact; products in contact; closed-shell steps only)

N#Cc1ccc(-c2cc[cH:1][nH]2)cc1.[NH4+:2] → N#Cc1ccc(C2=[NH+][CH2:1]C=C2)cc1.[NH3:2] (hydrogen transfer between molecules): broken N2–H3; formed C1–H3; energy change 3.5 ± 1.0 kcal/mol

* * *

N#Cc1cc[cH:2][nH:1]1.[Br-:3] → N#C/C(=C/C=[CH:2]/[Br:3])[NH-:1] (two become one): broken N1–C2; formed C2–Br3; energy change 60.5 ± 0.6 kcal/mol

N#Cc1cc[cH:2][nH:1]1.[Br-:3] → N#C/C(=C/C=[CH:2]\[Br:3])[NH-:1] (two become one): broken N1–C2; formed C2–Br3; energy change 61.3 ± 0.6 kcal/mol

N#C[c:1]1ccc[nH:2]1.[Br-:3] → N#C[C-:1](/C=C\C=[NH:2])[Br:3] (two become one): broken C1–N2; formed C1–Br3; energy change 59.2 ± 0.6 kcal/mol

* * *

C=[CH:3][c:1]1ccc[nH:2]1.[Cl-:4] → C=[CH2:3].c1c[c:1]([Cl:4])[n-:2]c1 (exchange): broken C1–C3, N2–H5; formed C1–Cl4, C3–H5; energy change 35.9 ± 0.6 kcal/mol

[Cl-].c1c[nH][c:1]([CH:2]=[CH2:3])c1 → [CH:2]#[CH:3].[Cl-].c1c[nH][cH:1]c1 (loss of acetylene): broken C1–C2, C3–H4; formed C1–H4; energy change 29.2 ± 0.6 kcal/mol

* * *

[Cl-].c1c[nH:3][cH:2][cH:1]1 → C(C=[NH:3])=[C:1]=[CH2:2].[Cl-] (exchange): broken C1–H4, C2–N3; formed C2–H4; energy change 58.9 ± 0.5 kcal/mol

* * *

Cc1cc[c:3](-[c:1]2ccc[nH:2]2)cc1.[Cl-:4] → Cc1cc[cH:3]cc1.c1c[c:1]([Cl:4])[n-:2]c1 (exchange): broken C1–C3, N2–H5; formed C1–Cl4, C3–H5; energy change 48.7 ± 0.9 kcal/mol

* * *

C[N:1](c1ccc[nH]1)[CH3:2].[Cl-:3] → C[N-:1]c1ccc[nH]1.[CH3:2][Cl:3] (substitution at carbon): broken N1–C2; formed C2–Cl3; energy change 44.4 ± 0.7 kcal/mol

C[N:3](C)[c:1]1ccc[nH:2]1.[Cl-:4] → C[NH:3]C.c1c[c:1]([Cl:4])[n-:2]c1 (exchange): broken C1–N3, N2–H5; formed C1–Cl4, N3–H5; energy change 26.3 ± 0.6 kcal/mol